Loss of hydrogen sulfide, calculated reaction energy and barrier (gas phase, no zero-point energy; reactants and products apart; closed-shell steps only; from a machine-learned potential)

reaction energy, barrier in kcal/mol
SC1CN1 | C1=NC1.S | 27 ± 1 | 63 ± 1
CCO/C(CC)=C(\C)S | C=C=C(CC)OCC.S | 33 ± 1 | 86 ± 1
CCCOC(C)([SiH3])S | C=C([SiH3])OCCC.S | 17 ± 1 | 52 ± 1
N[C@@H](CS)[C@](O)([SiH3])S | NC(CS)C(O)=[SiH2].S | 37 ± 1 | 67 ± 2
CN(C)C.SC1CN1 | C1=NC1.CN(C)C.S | 27 ± 1 | 34 ± 1
CCC(=C=N)N(C)S | CC/C(C#N)=N\C.S | -20 ± 1 | 40 ± 2
C=C=C(Br)C(O)S | C=C=C(Br)C=O.S | 9 ± 1 | 46 ± 1
S[C@@H]1CCO[C@H]1S | S.SC1C=CCO1 | 20 ± 1 | 69 ± 1
C=C=C(Br)C(O)S | C#C/C(Br)=C\O.S | 17 ± 1 | 57 ± 1
C=C1NCOC1(O)S | C=C1NCOC1=O.S | -5 ± 1 | 32 ± 1
S[C@@H]1CCO[C@H]1S | S.SC1=CCCO1 | 18 ± 1 | 71 ± 1
O=C(Cl)NCS | C=NC(=O)Cl.S | 31 ± 1 | 61 ± 1